Computed reactions, easiest found (electronic energies, gas phase; reactants and products apart; closed-shell steps only; from a machine-learned potential)

**C=C(F)C(C)F.C=CCC**

| product | barrier (eV) | reaction energy (eV) |
|---|---|---|
| CCCCC/C(F)=C(/C)F | 1.60 ± 0.03 | -1.04 ± 0.03 |
| CCC(C)C/C(F)=C(/C)F | 1.69 ± 0.03 | -1.09 ± 0.03 |
| C/C=C(\F)CCC(F)CC | 2.86 ± 0.09 | -1.26 ± 0.03 |
| CC[C@@H]1C[C@](F)([C@H](C)F)C1 | 3.07 ± 0.03 | -1.14 ± 0.03 |
| C=C(F)C(C)(F)CCCC | 3.89 ± 0.03 | -1.15 ± 0.03 |

**C=NCCC(C)O**

| product | barrier (eV) | reaction energy (eV) |
|---|---|---|
| CC1CCNCO1 | 2.36 ± 0.02 | -0.45 ± 0.02 |
| C=CCCN=C.O | 3.16 ± 0.02 | 0.79 ± 0.02 |
| CC1CCN(C)O1 | 3.57 ± 0.02 | 1.10 ± 0.02 |
| C=CC.C=NCO | 3.73 ± 0.02 | 1.21 ± 0.02 |
| C.C=NCCC=O | 3.97 ± 0.02 | 0.61 ± 0.02 |

**NC(F)=C=CO.O=C1CSN=C1Cl**

| product | barrier (eV) | reaction energy (eV) |
|---|---|---|
| N/C(F)=C(/C=O)C1(O)CSN=C1Cl | -0.12 ± 0.04 | -2.02 ± 0.04 |
| N[C@]1(F)O[C@@]2(CSN=C2Cl)/C1=C\O | 0.37 ± 0.04 | -1.47 ± 0.04 |
| NC(F)=C=COC(=O)CS/N=C/Cl | 2.74 ± 0.04 | -0.28 ± 0.04 |

**C[C@H]1[SiH2][C@@H]1CO**

| product | barrier (eV) | reaction energy (eV) |
|---|---|---|
| C=CC(C)[SiH2]O | 0.98 ± 0.02 | -2.21 ± 0.02 |
| C=C[SiH2]CCO | 2.73 ± 0.09 | -0.65 ± 0.02 |
| C=C1[SiH2]C1C.O | 3.09 ± 0.02 | 0.82 ± 0.02 |
| C=O.CC1C[SiH2]1 | 3.63 ± 0.02 | 0.85 ± 0.02 |

**CC(N)C(=C=N)[SiH2]O**

| product | barrier (eV) | reaction energy (eV) |
|---|---|---|
| C/C=C(\C#N)[SiH2]O.N | 1.44 ± 0.02 | -0.22 ± 0.02 |
| CC=N.NC#C[SiH2]O | 1.95 ± 0.02 | 1.30 ± 0.02 |
| C[C@H](N)[C@H](C#[NH+])[SiH2][O-] | 2.64 ± 0.03 | 1.65 ± 0.02 |
| C[C@H](N)[C@H](C#N)[SiH2]O | 2.87 ± 0.02 | -0.89 ± 0.02 |
| CC1NC(N)=C1[SiH2]O | 3.41 ± 0.02 | 0.18 ± 0.02 |
| C.N#C/C(=C\N)[SiH2]O | 3.62 ± 0.02 | -0.42 ± 0.02 |

**C/N=C/CON.COCC(=S)Cl**

| product | barrier (eV) | reaction energy (eV) |
|---|---|---|
| CNC(CON)S/C(Cl)=C\OC | 0.85 ± 0.04 | -0.62 ± 0.04 |
| C=N[C@H](CON)[C@@](S)(Cl)COC | 1.35 ± 0.04 | -0.68 ± 0.04 |

**O=CCC1CP1C#CO**

| product | barrier (eV) | reaction energy (eV) |
|---|---|---|
| O=C/C=C\CP=C=CO | 1.35 ± 0.03 | -0.42 ± 0.03 |
| O=C=C=PCCCC=O | 2.38 ± 0.03 | -0.87 ± 0.03 |
| O=C=CP1CC1CC=O | 2.60 ± 0.03 | -1.30 ± 0.03 |
| CC(CC=O)P=C=C=O | 2.86 ± 0.03 | -0.91 ± 0.03 |

**CC1=C(C)CC(S)=C1**

| product | barrier (eV) | reaction energy (eV) |
|---|---|---|
| CC1=CC(S)=CC1C | 1.39 ± 0.02 | 0.09 ± 0.02 |
| CC1=CC(S)C=C1C | 1.43 ± 0.02 | 0.07 ± 0.02 |
| C=C1CC(S)C=C1C | 3.18 ± 0.02 | 0.09 ± 0.02 |

**CC(S)/N=N/[SiH2]CN**

| product | barrier (eV) | reaction energy (eV) |
|---|---|---|
| CC1SN1N[SiH2]CN | 1.14 ± 0.09 | 0.20 ± 0.02 |
| C/C=N/N(S)[SiH2]CN | 2.07 ± 0.03 | -0.20 ± 0.03 |
| C/C(S)=N\N[SiH2]CN | 2.57 ± 0.02 | -0.70 ± 0.02 |

**CC(C)=C(N)N(C)C(C)C**

| product | barrier (eV) | reaction energy (eV) |
|---|---|---|
| C=C(C)C(=N)N(C)C(C)C.[H][H] | 2.78 ± 0.03 | 0.95 ± 0.03 |

**CN[C@H]1CC[C@@H](C)NN1**

| product | barrier (eV) | reaction energy (eV) |
|---|---|---|
| C/N=C/CCC(C)NN | 2.64 ± 0.03 | 0.58 ± 0.03 |

**CCC1(O)CCCC/C1=N/S**

| product | barrier (eV) | reaction energy (eV) |
|---|---|---|
| CCC1=C(N=S)CCCC1.O | 2.21 ± 0.03 | 0.92 ± 0.09 |